[1,3] hydrogen shift: 25 computed examples (gas phase, electronic energies; closed-shell steps only; from a machine-learned potential)

(reaction energy, barrier; kcal/mol)
CS(=O)c1cc(CCl)n[nH]1 | [CH2-][S+](O)c1cc(CCl)n[nH]1 | 27.2 ± 0.7 | 51.8 ± 0.7
C[BH2-]/[O+]=C/B(O)O | CBOCB(O)O | -46.4 ± 0.5 | 19.8 ± 0.5
CC(O)=C=COCC=O | CC(=O)/C=C/OCC=O | -26.7 ± 0.4 | 36.8 ± 0.4
C=C1COC(=O)[C@@H](C)[C@@H]1Cl | C=C1COC(O)=C(C)C1Cl | 14.3 ± 0.7 | 71.3 ± 0.7
CS(=O)(=O)c1cc[nH]n1 | C=S(=O)(O)c1cc[nH]n1 | 47.2 ± 0.6 | 63.7 ± 0.6
CCC/C=N\CS | CCC/C=[NH+]\C[S-] | 19.9 ± 0.5 | 31.2 ± 0.5
CC1CCOCCC1=O | CC1=C(O)CCOCC1 | 9.7 ± 0.4 | 69.4 ± 0.4
CSc1cc(N(C)C)n[nH]1 | C=[N+](C)C1C=C(SC)N[N-]1 | 81.8 ± 2.2 | 100.8 ± 2.1
C=C(N)N(O)CCCC | CCCCN(O)C(C)=N | -10.9 ± 0.6 | 56.5 ± 0.6
CC(F)C(=O)N=C=O | C/C(F)=C(\O)N=C=O | 17.5 ± 0.6 | 77.3 ± 0.6
Nc1cc(-c2ccccc2)[nH]n1 | N=C1CC(c2ccccc2)=[NH+][N-]1 | 33.0 ± 0.8 | 91.3 ± 0.8
CC1=C(N)NC=CN1C | CC1=C([NH3+])[N-]C=CN1C | 43.8 ± 0.6 | 53.7 ± 0.6
C[C@@H]1CC(=N)[C@@H]1F | C[C@@H]1C=C(N)[C@@H]1F | 2.7 ± 0.5 | 81.0 ± 0.5
C#C[C@@H](O)C1=C=CCC[C@@H]1F | C#C/C(O)=C1\C=CCCC1F | -53.5 ± 0.8 | 46.5 ± 0.8
C#CC(N=C=NN)OC | C#CC(/N=C/N=N)OC | 0.5 ± 0.6 | 86.3 ± 0.7
CC(=O)Nc1cc(C)n[nH]1 | CC(=O)/N=C1/CC(C)=NN1 | 13.9 ± 0.7 | 76.7 ± 0.7
CCC(/C=C/O)=C(\N)NC | CCC(/C=C/O)=C(\[NH3+])[N-]C | 44.3 ± 0.7 | 51.9 ± 0.7
CC(=O)c1cc(C#N)[nH]n1 | C=C(O)c1cc(C#N)[nH]n1 | 10.2 ± 0.7 | 71.6 ± 0.7
C=C(N)[C@@]1(CN)C[C@@H]1C | CC(=N)[C@@]1(CN)C[C@@H]1C | -3.2 ± 0.6 | 65.6 ± 0.6
O=C(O)C1CCNO1 | OC(O)=C1CCNO1 | 26.0 ± 0.6 | 77.6 ± 0.6
Nc1ccn[nH]1 | [NH-]C1=CC=N[NH2+]1 | 40.6 ± 0.4 | 75.5 ± 0.5
CC(=O)C(O)=C=CBr | CC(=O)C(=O)/C=C\Br | -14.9 ± 0.6 | 55.0 ± 0.6
O=C(CN1CS1)C(=S)NN=S | O=C(CN1CS1)/C(S)=N\N=S | 13.6 ± 2.1 | 42.4 ± 2.1
C=CC(N)(S)COCC | C=CC([NH3+])([S-])COCC | 17.8 ± 0.6 | 31.9 ± 0.6
CC(=O)Cc1cc(N)[nH]n1 | CC(=O)/C=C1/C=C(N)NN1 | 13.2 ± 0.7 | 71.7 ± 0.7